Computed activation energies (electronic energies, gas phase; machine-learned potential)

reactant: CC(N)(F)C=S
product: C=C(N)C=S.F
barrier: 40.6 ± 0.4 kcal/mol

reactant: CC(N)(F)C=S
product: CC(S)C(=N)F
barrier: 42.3 ± 0.4 kcal/mol

reactant: CC(N)(F)C=S
product: CC(=N)C=S.F
barrier: 44.4 ± 0.4 kcal/mol

reactant: CC(N)(F)C=S
product: CC(N)=C=S.F
barrier: 48.0 ± 0.4 kcal/mol

reactant: CC(N)(F)C=S
product: C[C@@]1(F)N[C@H]1S
barrier: 49.8 ± 0.4 kcal/mol

reactant: CC(N)(F)C=S
product: C[C@@]1(F)S[C@H]1N
barrier: 52.4 ± 0.4 kcal/mol

reactant: C=C[C@@H]1CO[C@@]1(C)O
product: C=CC(CO)C(C)=O
barrier: 40.1 ± 0.3 kcal/mol

reactant: C=C[C@@H]1CO[C@@]1(C)O
product: C/C=C/COC(C)=O
barrier: 53.8 ± 0.3 kcal/mol

reactant: C/C=C1\CCC1(C)OC=O
product: CC1=C(C(C)OC=O)CC1
barrier: 39.6 ± 0.4 kcal/mol

reactant: C/C=C1\CCC1(C)OC=O
product: C=C1CC/C1=C\C.O=CO
barrier: 47.0 ± 0.4 kcal/mol

reactant: C/C=C1\CCC1(C)OC=O
product: C/C=C1\CC=C1C.O=CO
barrier: 47.7 ± 0.4 kcal/mol

reactant: C/C=C1\CCC1(C)OC=O
product: C[C@@H]1C2=CC[C@]2(C)O[C@@H]1O
barrier: 59.0 ± 0.4 kcal/mol

reactant: O=[N+]([O-])C1C=C[NH+]=C1B(O)O
product: O=[N+]([O-])C1(B(O)O)C=CC=[NH+]1
barrier: 10.5 ± 0.8 kcal/mol

reactant: O=[N+]([O-])C1C=C[NH+]=C1B(O)O
product: O=[N+]([O-])C1=C(B(O)O)[NH+]=CC1
barrier: 25.7 ± 0.8 kcal/mol